Addition, calculated (gas phase, no zero-point energy; relative to separate molecules; closed-shell steps only; machine-learned potential)

(barrier, reaction energy; kcal/mol)
COCC(=O)Cl.NO>>COCC([O-])(Cl)[NH2+]O  0.3 ± 0.6  -0.7 ± 0.6
CC(C)CC(=O)Cl.O=[O+][O-]>>CC(C)(CC(=O)Cl)OOO  23.1 ± 2.1  -48.0 ± 0.7
O=C(Cl)CS.Oc1ccccc1>>O=C1C=CC=C[C@H]1[C@@](O)(Cl)CS  25.9 ± 0.8  7.2 ± 0.8
C#CCCC(=O)Cl.CNC>>C#CCCC(O)(Cl)N(C)C  28.5 ± 0.7  -11.1 ± 0.7
CNS[SiH2]O.N=C1[C@@H]2N[C@H]12>>CNS[Si@H](O)N[C@@H]1[C@H]2N[C@H]21  30.0 ± 0.7  -49.1 ± 0.7
C1=NCPC1.N=C1C=CC1O>>N=C1[C@H](O)C[C@H]1[C@H]1CPC=N1  31.9 ± 0.8  -27.8 ± 0.8
C=CCCC(=O)Cl.NN>>C=CCCC(O)(Cl)NN  32.0 ± 0.6  -10.3 ± 0.6
C=[N+](C)[O-].O=C(Cl)Cc1ccc(Cl)cc1>>CN(O)Cc1cc(CC(=O)Cl)ccc1Cl  35.4 ± 1.1  -21.8 ± 1.1
C=CC(=C)C.CSCC(=O)Cl>>C=CC(C)(C)O/C(Cl)=C\SC  35.5 ± 0.8  5.6 ± 0.8
C=C(C)CC(=O)Cl.c1ccoc1>>C/C(=C/C(=O)Cl)CC1C=COC1  38.0 ± 0.9  -8.3 ± 0.8
C=C/C=C/OC.NCCC(=O)Cl>>CO/C=C/C(C)O/C(Cl)=C/CN  41.4 ± 0.8  10.2 ± 0.8
C=CCCC(=O)Cl.Cl>>O=C(Cl)CCCCCl  41.6 ± 0.6  -19.4 ± 0.6
C=[N+]=[N-].CN(C)CC(=O)Cl>>C#[N+][N-]C(O)(Cl)CN(C)C  45.2 ± 0.7  20.0 ± 0.7
Br.CC#CCC(=O)Cl>>C/C(Br)=C/CC(=O)Cl  45.8 ± 0.6  -32.3 ± 0.6
C=C(C)CC(=O)Cl.CN>>CNC(C)(C)CC(=O)Cl  48.1 ± 0.6  -20.0 ± 0.6
C=P.N#CCC(=O)Cl>>C=P/N=C/CC(=O)Cl  50.8 ± 0.6  -16.8 ± 0.6
C=CC(=C)OC.CCCC(=O)Cl>>C=C[C@](C)(OC)[C@H](CC)C(=O)Cl  51.9 ± 0.8  -13.1 ± 0.8
O=C(Cl)CC(F)(F)F.c1ccoc1>>O=C(Cl)[C@H]([C@H]1C=CCO1)C(F)(F)F  52.9 ± 0.9  -2.2 ± 0.9
C=CCCC(=O)Cl.CCO>>CCOC(C)CCC(=O)Cl  53.4 ± 0.7  -19.6 ± 0.7
N#CCC(=O)Cl.P>>N=C(P)CC(=O)Cl  53.4 ± 0.5  -8.9 ± 0.5
CC(=O)CCC(=O)Cl.c1c[nH]cn1>>CC(=O)CCC(O)(Cl)n1ccnc1  57.4 ± 0.9  -3.1 ± 0.9
C=CC=C.NC(=O)CC(=O)Cl>>C=C=CCOC(Cl)CC(N)=O  58.0 ± 0.8  13.4 ± 0.8
C#N.CCCC(=O)Cl>>[C-]#[N+]C(O)(Cl)CCC  61.9 ± 0.6  13.7 ± 0.6
C=C(N)COP.OC(P)CF>>C[C@](N)(COP)[C@](O)(P)CF  63.7 ± 0.8  -19.1 ± 0.8
CC(C)CC(=O)Cl.Oc1ccccc1>>CC(C)[C@H](C(=O)Cl)[C@H]1C=CCC(O)=C1  68.5 ± 1.0  11.7 ± 1.0